[1,4] shift of a group: 5 computed examples (gas phase, no zero-point energy; closed-shell steps only; machine-learned potential, ±0.5 kcal/mol)

barrier, reaction energy in kcal/mol
- C#CSC(C)F → C/C=[S+]\[C-]=C/F: 70, 32
- CNNC1=CS1 → C[NH+]1C=C([S-])N1: 21, -5
- CC1=NSCCO1 → C/C([O-])=N/[S+]1CC1: 54, 25
- CO/N=C1/CNC(F)=C1C → CC1(C)C(F)=[NH+]C/C1=N/[O-]: 78, 38
- CON([BH2-]C1(O)CC1)C#[S+] → CON1[BH2-]C(=[OH+])CCC1=S: 10, -40